Computed reactions, easiest found (electronic energies, gas phase; reactants and products apart; closed-shell steps only; machine-learned potential)

COC1=C(F)COC1=O

| product | barrier (kcal/mol) | reaction energy (kcal/mol) |
|---|---|---|
| COC(=C=O)C(F)C=O | 68.1 ± 0.6 | +32.7 ± 0.6 |
| COC(=C=O)/C(F)=C\O | 82.5 ± 0.7 | +39.7 ± 0.6 |
| COc1c(F)coc1O | 109.3 ± 0.7 | +21.3 ± 0.6 |
| COC1=C=COC1=O.F | 115.5 ± 2.1 | +62.3 ± 0.6 |

---

CC(C)C(=O)NC=O

| product | barrier (kcal/mol) | reaction energy (kcal/mol) |
|---|---|---|
| CC(C)/C(O)=N\C=O | 42.8 ± 0.6 | +13.9 ± 0.6 |
| CC(C)C(=O)/N=C/O | 46.0 ± 0.6 | +12.3 ± 0.6 |
| CC(C)=C=O.N=CO | 50.9 ± 0.6 | +45.3 ± 0.6 |
| CC(C)=C(O)NC=O | 77.1 ± 0.6 | +15.9 ± 0.6 |
| CCC.O=C=NC=O | 88.7 ± 0.6 | +22.3 ± 0.6 |

---

CN[Si@@]1(C)C[C@H]1CBr

| product | barrier (kcal/mol) | reaction energy (kcal/mol) |
|---|---|---|
| C=CC[Si](C)(Br)NC | 16.7 ± 0.6 | -49.8 ± 0.6 |
| C=C[Si](C)(CBr)NC | 51.0 ± 2.1 | -15.5 ± 0.6 |
| CN[Si](C)(C)/C=C/Br | 60.9 ± 2.1 | -19.1 ± 0.6 |
| C=[Si](CCCBr)NC | 66.9 ± 0.6 | +10.3 ± 0.6 |

---

O=CCP.OC1=C(S)CC1

| product | barrier (kcal/mol) | reaction energy (kcal/mol) |
|---|---|---|
| O=C1CC[C@@]1(S)[C@@H](O)CP | 15.0 ± 0.7 | -26.6 ± 0.7 |
| O[C@@H](CP)[C@@]1(O)CCC1=S | 16.5 ± 0.7 | -17.6 ± 0.7 |
| O[C@@H](CP)[C@]1(O)CC=C1S | 31.8 ± 0.7 | -13.1 ± 0.7 |
| OC1(OCCP)CCC1=S | 34.2 ± 0.7 | -10.2 ± 0.7 |
| OC(CP)OC1=C(S)CC1 | 38.0 ± 0.7 | -9.2 ± 0.7 |

---

COC1OC=C1O

| product | barrier (kcal/mol) | reaction energy (kcal/mol) |
|---|---|---|
| CO/C=C(\O)C=O | 16.7 ± 0.3 | -32.7 ± 0.3 |
| C#CO.COC=O | 57.2 ± 0.3 | +2.8 ± 0.3 |
| C=O.OC1=COC1 | 57.6 ± 0.3 | +16.9 ± 0.3 |
| COC1OCC1=O | 61.7 ± 0.3 | -18.4 ± 0.3 |

---

B/C(O)=C/C.CN(C=S)SS

| product | barrier (kcal/mol) | reaction energy (kcal/mol) |
|---|---|---|
| C[C@@H](C1=[O+][BH2-]1)[C@@H](S)N(C)SS | 30.9 ± 0.8 | -4.5 ± 0.8 |
| B[C@@](O)(C=C)[C@@H](S)N(C)SS | 34.2 ± 0.8 | +3.6 ± 0.8 |